Isomers by computed energy, kJ/mol (electronic energies, gas phase; best shapes found; machine-learned potential, ±2 kJ/mol)

CC1=NC=CCN1 < CC1=NCCC=N1 < CC1N=CC=CN1 < C=C1NC=CCN1 < C=C/C=N\C(C)=N < C[C@H]1N=C[C@@H]2CN12 < C=C/N=C(/C)N=C
0, 9, 18, 48, 65, 92, 103

---

C=N[C@]1(F)C=C(Br)S[C@H](C)O1 < C=NC(=C=C(F)Br)OC(C)S < C=N[C@](F)(C#CBr)O[C@@H](C)S
0, 186, 196

---

CC1COCOC2=C1CC2=O < CC(=C=C=O)C(C)COC=O < C=C1C(=C=O)OCOCC1C < C=C(C)C(=C)C(=C=O)OCO
0, 5, 58, 103

---

CCC[C@H](F)[C@@]1(C)C=CNC1 < CCCC(F)/C(C)=C/C=N/C < CCCC(F)C(C)=C=CNC
0, 42, 122